Isomers, calculated energies in kcal/mol (electronic energies, gas phase; best shapes found)

isomer,energy
COC1(C)C=CSCO1,0.0
CO[C@@]12C[C@@H](C1)SCO2,10.3 ± 0.6
COC1=CC(SCO)C1,20.2 ± 0.6
C=CSCOC(=C)OC,22.9 ± 0.6
COC1(OCS)C=CC1,29.9 ± 0.6

isomer,energy
CS[C@H](C)[C@H]1N=NSN1C,0.0
CN/C(=N\N=S)C(C)SC,9.8 ± 0.7
CS[C@H]1N=NSN(C)[C@H]1C,9.8 ± 0.7

isomer,energy
C/P=C(\F)C=C(C)C,0.0
CP1C(F)=CC1(C)C,0.3 ± 0.6
C/P=C(/F)C=C(C)C,1.8 ± 0.6
C=P1=C(F)CC1(C)C,45.1 ± 0.6

isomer,energy
NC1CC=C(OCO)S1,0.0
N=CCCC(=S)OCO,2.4 ± 0.6
N[C@H]1C[C@H]1C(=S)OCO,10.4 ± 0.6
N=CC/C=C(\S)OCO,18.8 ± 0.6

isomer,energy
CN1C[C@H]2CCC[C@@H]1C2,0.0
C=N[C@@H]1CCC[C@H](C)C1,1.5 ± 0.6
CN(C)C1CC=CCC1,15.1 ± 0.6
CC1CCC=CCN1C,18.2 ± 0.6

isomer,energy
C=CO/C=C1/CC1C,0.0
CC(C)=C=C1OC1C,3.0 ± 0.3
C=COC#CC(C)C,3.4 ± 0.3
C=CO[C]C=C(C)C,19.1 ± 0.3